Calculated reaction path (gas phase, electronic energies; from a machine-learned potential, ±2 kJ/mol)

C=C1BC[C@H]([C@@H](C)O)[C@]1(C)F → BC(=C)[C@@](C)(F)C(=C)[C@@H](C)O

25
reactant, positions in Å
C 0.06 -2.69 1.88
C 0.03 -1.40 1.50
B 0.73 -0.21 2.18
C 0.67 0.98 1.16
C 0.27 0.31 -0.18
C -0.37 1.27 -1.18
C 0.44 2.54 -1.37
O -0.58 0.64 -2.45
C -0.62 -0.88 0.23
C -0.92 -1.91 -0.83
F -1.86 -0.33 0.64
H -0.37 -3.48 1.28
H 0.55 -2.97 2.80
H 1.23 -0.21 3.27
H 1.56 1.60 1.09
H -0.15 1.63 1.50
H 1.17 -0.10 -0.64
H -1.37 1.52 -0.83
H 0.50 3.12 -0.45
H 1.46 2.30 -1.68
H -0.02 3.16 -2.14
H 0.27 0.58 -2.88
H -1.43 -1.44 -1.67
H -1.56 -2.68 -0.42
H -0.00 -2.37 -1.19

25
transition state, 175 kJ/mol above the reactant
C -0.48 -2.40 2.12
C -0.15 -1.37 1.35
B 1.01 -0.30 1.18
C 0.05 1.13 1.27
C -0.17 0.50 0.02
C 0.07 1.16 -1.32
C 1.00 2.35 -1.25
O 0.48 0.25 -2.32
C -1.01 -0.78 0.24
C -1.22 -1.70 -0.94
F -2.28 -0.38 0.67
H -1.43 -2.90 2.02
H 0.18 -2.75 2.90
H 2.10 -0.08 1.61
H 0.60 2.06 1.29
H -0.67 0.97 2.05
H 1.22 -0.42 -0.07
H -0.93 1.49 -1.64
H 0.60 3.15 -0.63
H 1.97 2.05 -0.84
H 1.16 2.73 -2.26
H 1.40 0.02 -2.15
H -1.74 -1.19 -1.75
H -1.82 -2.54 -0.60
H -0.27 -2.07 -1.31

25
product, 117 kJ/mol relative to the reactant
C -0.52 -1.92 2.44
C 0.06 -1.47 1.31
B 1.57 -1.70 1.10
C 0.14 1.39 1.06
C -0.22 0.65 0.01
C -0.17 1.18 -1.41
C 0.03 2.68 -1.52
O 0.84 0.49 -2.15
C -0.74 -0.77 0.24
C -0.84 -1.65 -0.99
F -2.07 -0.60 0.70
H -1.57 -1.78 2.64
H 0.08 -2.43 3.18
H 2.19 -2.26 1.96
H 0.44 2.42 0.96
H 0.12 0.98 2.06
H 2.13 -1.33 0.12
H -1.10 0.92 -1.91
H -0.77 3.23 -1.02
H 0.98 2.98 -1.08
H 0.05 2.96 -2.57
H 1.66 0.60 -1.67
H -1.44 -1.17 -1.76
H -1.32 -2.58 -0.69
H 0.14 -1.85 -1.40

Changing bonds at start, saddle and product (Å; atoms numbered as listed): B3-C4 1.57, 1.73, 3.41; C5-H17 1.10, 1.66, 3.08; B3-H17 2.86, 1.27, 1.19


N#C[CH-]C#N → N#CC1[C-]=N1 (ring closure (ring of 3))

6
reactant, positions in Å
C -0.01 -0.10 -0.40
C -0.09 1.23 0.00
N -0.16 2.36 0.31
C -0.00 -1.16 0.52
N 0.00 -2.06 1.27
H 0.04 -0.33 -1.45

6
transition state, 282 kJ/mol above the reactant
C -0.32 -0.16 -0.48
C -0.06 1.14 0.01
N 0.05 2.26 0.34
C -0.72 -1.23 0.70
N 0.43 -1.54 0.87
H 0.41 -0.53 -1.18

6
product, 204 kJ/mol relative to the reactant
C -0.04 -0.28 -0.26
C 0.06 1.09 0.07
N 0.14 2.23 0.31
C -0.89 -1.28 0.64
N 0.36 -1.30 0.79
H 0.16 -0.52 -1.29

Bond lengths, start to saddle to product (Å; atoms in order): C1-N5 2.57, 2.07, 1.51